Computed reactions and their energies (electronic energies, gas phase; relative to separate molecules; products apart, ions in contact; closed-shell steps only; machine-learned potential, ±3 kJ/mol)

reaction, reaction energy (kJ/mol)
CCCCN=C=C(C)/C=N\C>>C/N=C\C(C)C#N.C=CCC,-1
CCCCN=C=C(C)/C=N\C>>CCCC/N=C1\C(C)=CN1C,+11
CCCCN=C=C(C)/C=N\C>>C=CC.C=N/C=C(C)/C=N\C,+82
CCCCN=C=C(C)/C=N\C>>CCCC/N=C1/CNC=C1C,-108
OO[SiH2]C1=NCCC1(F)Cl>>O[SiH](O)C1=NCCC1(F)Cl,-465
OO[SiH2]C1=NCCC1(F)Cl>>O[SiH2]OC1=NCCC1(F)Cl,-428
OO[SiH2]C1=NCCC1(F)Cl>>Cl.OO[SiH2]C1=C(F)CC=N1,+73
OO[SiH2]C1=NCCC1(F)Cl>>OO/[SiH]=C1/NCCC1(F)Cl,+120
OO[SiH2]C1=NCCC1(F)Cl>>F.OO[SiH2]C1=NCC=C1Cl,+49
OO[SiH2]C1=NCCC1(F)Cl>>F.OO[SiH2]C1=C(Cl)CC=N1,+42
Fc1[nH]c[c-][nH+]1.OC1(P)CC1>>Fc1ncc[nH]1.OC1(P)CC1,-216
C#CC(=N)C(=S)CF>>C#CC1(N)S/C1=C/F,+48
C#CC(=N)C(=S)CF>>FCC12NC1=C=CS2,+218
C#CC(=N)C(=S)CF>>C#CC(=N)/C(S)=C\F,-1
C#CC(=N)C(=S)CF>>C#CC1=NC1(S)CF,+89
C#CC(=N)C(=S)CF>>C=C1N=C1C(=S)CF,+69
C[C@@H]1NC[C@](Br)(CF)[C@H]1C>>Br.C[C@@H]1NC=C(CF)[C@H]1C,+68
C[C@@H]1NC[C@](Br)(CF)[C@H]1C>>Br.C[C@@H]1NC/C(=C/F)[C@H]1C,+92
C[C@@H]1NC[C@](Br)(CF)[C@H]1C>>CC1=C(CF)C[NH2+]C1C.[Br-],+7
C[C@@H]1NC[C@](Br)(CF)[C@H]1C>>C.C[C@H]1C=NC[C@]1(Br)CF,+59
C=C(Br)C(C)(S)NCC>>C=C(Br)C(C)([S-])[NH2+]CC,+53
C=C(Br)C(C)(S)NCC>>C/C(S)=C(/C)Br.CC=N,+37
C=C(Br)C(C)(S)NCC>>CCN[C@@]1(C)S[C@]1(C)Br,-20
CC/C=C(/N)S>>CC/C=C(/[NH3+])[S-],+82
CC/C=C(/N)S>>CCCC(N)=S,-70
CC/C=C(/N)S>>C.C=CC(N)=S,+17
CC/C=C(/N)S>>CCCC(=N)S,-25
CC/C=C(/N)S>>CCC=C=N.S,+111
CC(=N)/N=C(/C=N)N(C)C>>C=C(N)/N=C(/C=N)N(C)C,+32
CC(=N)/N=C(/C=N)N(C)C>>C=C([NH-])NC(C=N)=[N+](C)C,+169
CC(=N)/N=C(/C=N)N(C)C>>C=NC.CC(=N)/N=C/C=N,+95
CC(=N)/N=C(/C=N)N(C)C>>C.CN(C)/C(C=N)=N\C#N,+32